Loss of formic acid: 8 computed examples (gas phase, electronic energies; products apart; closed-shell steps only)

reaction energy in kcal/mol
- CC(=O)CCOC=O → C=CC(C)=O.O=CO: 14.8 ± 0.3
- O=COCCC(=O)O → C=CC(=O)O.O=CO: 15.0 ± 0.3
- O=COCCB(O)O → C=CB(O)O.O=CO: 14.2 ± 0.6
- CP(C)CCOC=O → C=CP(C)C.O=CO: 16.0 ± 0.6
- O=COCCC(F)F → C=CC(F)F.O=CO: 17.7 ± 0.6
- C=CCCCOC=O → C=CCC=C.O=CO: 15.9 ± 0.3
- O=COCCO → C=CO.O=CO: 11.8 ± 0.2
- CC(=O)CCC(O)OC(C)=O → CC(=O)CCC(C)=O.O=CO: 10.8 ± 0.4